Calculated reaction energies (gas phase, no zero-point energy; products apart; ±0.5 kcal/mol)

reaction, reaction energy (kcal/mol)
OCC1CNP1S -> OCC1C[NH2+]P1[S-] | -4.9
OCC1CNP1S -> C=CCNP(O)S | -17.4
OCC1CNP1S -> OCCCNP=S | -18.9
OCC1CNP1S -> C=C1CNP1S.O | +13.3